Easiest reactions found, calculated (gas phase, electronic energies; relative to separate molecules; ±0.8 kcal/mol)

{"reactant": "C=N/N=C/C.O/C=C1/NCO1", "reactions_kcal_mol": [{"product": "C=NN[C@@H](C)[C@@]1(C=O)NCO1", "barrier": 19.3, "reaction_energy": -26.6, "type": "addition"}]}